Isomers by computed energy, kJ/mol (electronic energies, gas phase; best shapes found; machine-learned potential, ±2 kJ/mol)

CPOC(C)=O  0
CP1OC1(C)O  105
C=C(O)OPC  108

CC/C(N=O)=C1/NC1=O  0
CCC(=C=C1NO1)N=O  236
CCC(=C=C1[N-][OH+]1)N=O  376